Computed barriers and reaction energies (gas phase, electronic energies; relative to the pair in contact; products in contact; closed-shell steps only)

COC(=O)/[CH:1]=[CH:2]\C.[N+](=[N-:3])=[N-:4] → COC(=O)[C@@H:1]1[C@H:2](C)[N:3]=N[N-:4]1 ([3+2] cycloaddition): formed C1–N4, C2–N3; barrier 0.70 ± 0.03 eV; ΔE = -0.02 ± 0.03 eV

COC(=O)/[CH:1]=[CH:2]\C.[N-]=[N+:4]=[N-:3] → COC(=O)[C@@H:1]1[C@H:2](C)[N-:3]1.N#[N:4] (exchange): broken N3–N4; formed C1–N3, C2–N3; barrier 2.25 ± 0.03 eV; ΔE = -0.44 ± 0.03 eV

---

C=C(C)[Si:1](C)(C)[CH3:2].[Br-:3] → C=C(C)[Si:1](C)(C)[Br:3].[CH3-:2] (substitution at silicon): broken Si1–C2; formed Si1–Br3; barrier 3.04 ± 0.03 eV; ΔE = 2.75 ± 0.03 eV

---

C/C=C/C(=O)[O:1][CH3:2].[Br-:3] → C/C=C/C(=O)[O-:1].[CH3:2][Br:3] (substitution at carbon): broken O1–C2; formed C2–Br3; barrier 2.77 ± 0.02 eV; ΔE = 0.73 ± 0.03 eV

C/C=[CH:1]/[C:2](=O)OC.[Br-:3] → C/C=[CH:1]\[Br:3].CO[C-:2]=O (substitution at carbon): broken C1–C2; formed C1–Br3; barrier 3.87 ± 0.02 eV; ΔE = 3.05 ± 0.03 eV

---

C/C=[CH:1]\[Cl:2].[Br-:3] → C/C=[CH:1]/[Br:3].[Cl-:2] (substitution at carbon): broken C1–Cl2; formed C1–Br3; barrier 1.64 ± 0.02 eV; ΔE = 0.28 ± 0.02 eV

C/[CH:2]=[CH:1]\[Cl:3].[Br-:4] → C[C:2]#[CH:1].[BrH:4].[Cl-:3] (loss of chloride): broken C1–Cl3, C2–H5; formed H5–Br4; barrier 1.90 ± 0.02 eV; ΔE = 1.42 ± 0.02 eV

---

C=C(C)[S:1](=O)[CH3:2].[Br-:3] → C=C(C)[S:1][O-].[CH3:2][Br:3] (substitution at carbon): broken S1–C2; formed C2–Br3; barrier 1.63 ± 0.02 eV; ΔE = 1.31 ± 0.02 eV

C=[C:1](C)[S:2](C)=O.[Br-:3] → C=[C:1](C)[Br:3].C[S:2][O-] (substitution at carbon): broken C1–S2; formed C1–Br3; barrier 2.59 ± 0.02 eV; ΔE = 1.60 ± 0.03 eV

C=C(C)[S:1](C)=[O:2].[Br-:3] → C=C(C)[S:1]C.[O-:2][Br:3] (substitution at oxygen): broken S1–O2; formed O2–Br3; barrier 3.19 ± 0.02 eV; ΔE = 2.40 ± 0.03 eV

---

C/C=C/c1cc[cH:1][o:2]1.[Br-:3] → C/C=C/C(=C/C=[CH:1]/[Br:3])[O-:2] (two become one): broken C1–O2; formed C1–Br3; barrier 2.37 ± 0.03 eV; ΔE = 1.47 ± 0.03 eV

C/[CH:1]=C/[c:2]1ccc[o:3]1.[Br-:4] → C[CH:1](C=[C:2]=C/C=C\[O-:3])[Br:4] (two become one): broken C2–O3; formed C1–Br4; barrier 2.57 ± 0.03 eV; ΔE = 2.16 ± 0.03 eV